Calculated barriers for different R in [R]CC(=O)OC(C)C (loss of propene) (electronic energies, gas phase; products apart; lowest routes found; machine-learned potential)

R = carboxymethyl: CC(C)OC(=O)CCC(=O)O → C=CC.O=C(O)CCC(=O)O

R,barrier / kcal/mol,reaction energy / kcal/mol
methoxycarbonyl,49.6 ± 0.4,18.9 ± 0.5
mercapto,50.2 ± 0.6,19.7 ± 0.6
carboxy,50.4 ± 0.4,20.3 ± 0.4
trifluoromethyl,50.5 ± 0.8,19.7 ± 0.8
carbamoyl,50.7 ± 0.7,19.7 ± 0.7
fluoro,50.9 ± 0.6,19.5 ± 0.6
formyl,51.1 ± 0.4,19.6 ± 0.4
ethynyl,51.1 ± 0.4,19.3 ± 0.4
hydroxy,51.4 ± 0.3,19.6 ± 0.3
tert-butyl,51.4 ± 0.4,19.3 ± 0.5
vinyl,51.5 ± 0.4,19.1 ± 0.4
propynyl,51.5 ± 0.4,19.1 ± 0.4
cyclopropyl,51.6 ± 0.4,18.9 ± 0.4
fluoromethyl,51.7 ± 0.6,19.3 ± 0.6
benzyl,51.8 ± 0.6,19.3 ± 0.6
dimethylamino,51.9 ± 0.7,17.7 ± 0.7
isopropyl,51.9 ± 0.4,18.9 ± 0.4
cyclobutyl,52.1 ± 0.4,18.9 ± 0.4
2-hydroxyethyl,52.1 ± 0.4,18.3 ± 0.4
allyl,52.2 ± 0.4,19.0 ± 0.4
phenoxy,52.5 ± 0.6,19.5 ± 0.6
carboxymethyl,53.0 ± 0.4,20.7 ± 0.5
dihydroxyboryl,53.6 ± 0.7,21.4 ± 0.7
methoxymethyl,54.4 ± 0.4,19.1 ± 0.4